Ring opening, calculated (gas phase, no zero-point energy; from a machine-learned potential)

(barrier, reaction energy; kcal/mol)
O=C1[C@@H]2C=N[C@H]12 → O=C1C=CN=C1: 9.4 ± 2.0, -50.4 ± 0.5
CC1(N)C(F)=C1C(N)=O → C/C(N)=C(/[C]F)C(N)=O: 16.8 ± 0.6, -6.5 ± 0.6
C1N=C2NCC1O2 → [O-]C1CN=C=[NH+]C1: 19.9 ± 0.5, 13.8 ± 0.5
CC(OCl)N1NN(C)O1 → C/N=[NH+]\N([O-])C(C)OCl: 21.2 ± 2.1, -26.1 ± 0.7
CN1CSC2=CC2N1C → CN1C=C[C]SCN1C: 21.9 ± 0.6, -2.3 ± 0.7
CC1=NCC1=C=CS → C=NC(C)=C=C=CS: 34.6 ± 0.6, 5.8 ± 0.6